Addition, calculated reaction energy and barrier (electronic energies, gas phase; relative to separate molecules; closed-shell steps only; from a machine-learned potential)

(reaction energy, barrier; kcal/mol)
CNC.COC(=O)/C=C/S(C)=O → CO/C([O-])=C/C([NH+](C)C)S(C)=O: 3.7 ± 0.8, 5.9 ± 0.8
C=CC(=O)OC.Cl → CO/C(O)=C/CCl: 6.2 ± 0.5, 16.9 ± 0.5
C=CO.COC(=O)/C=C/C(F)(F)F → COC(=O)CC(CC=O)C(F)(F)F: -35.0 ± 0.9, 21.8 ± 0.9
C=CO.COC(=O)/C=C/[SiH3] → COC(O)(/C=C/[SiH3])CC=O: -4.5 ± 0.7, 26.4 ± 0.7
CNC.COC/C=C/C(=O)OC → COCC(CC(=O)OC)N(C)C: -19.0 ± 0.8, 31.7 ± 0.9
Br.COC(=O)/C=C\c1cccs1 → COC(=O)/C=C\[C@H]1C=C[C@H](Br)S1: 3.2 ± 0.8, 31.9 ± 0.8
COC(=O)/C=C/C1CO1.O → CO/C(O)=C/[C@H](O)[C@H]1CO1: 10.5 ± 0.4, 32.2 ± 0.4
COC(=O)/C=C/c1ccc(F)cc1.[SiH4] → CO/C(=C/Cc1ccc(F)cc1)O[SiH3]: -22.4 ± 1.0, 35.0 ± 1.0
COC(=O)/C=C/P(C)C.NO → COC(=O)CC(NO)P(C)C: -18.7 ± 0.8, 36.1 ± 0.8
C=CO.COC(=O)/C=C\CO → C=COC(O)(/C=C\CO)OC: 8.6 ± 0.4, 38.8 ± 0.4
C=P.COC(=O)/C=C\C(=O)O → COC(=C=CC(=O)O)OPC: 6.8 ± 0.8, 38.8 ± 0.8
C=P.COC(=O)/C=C/OC(C)=O → C=PO/C(=C\COC(C)=O)OC: -8.9 ± 0.8, 39.6 ± 0.9
COC(=O)/C=C/C(F)(F)F.P → COC(=O)CC(P)C(F)(F)F: -26.4 ± 0.8, 40.1 ± 0.8
COC(=O)/C=C/CC(=O)O.O=CO → COC(=O)C(CCC(=O)O)OC=O: -14.0 ± 0.5, 40.3 ± 0.5
C#N.COC(=O)/C=C/C1CO1 → CO/C(O)=C/[C@H](C#N)[C@@H]1CO1: -0.3 ± 0.8, 40.3 ± 0.8
COC(=O)/C=C/C(=O)OC.[SiH4] → COC(=O)/C=C/C(OC)O[SiH3]: -21.4 ± 0.8, 40.5 ± 0.8
COC(=O)/C=C/CCO.c1ccoc1 → COC(=O)[C@H](/C=C\CO)[C@@H]1C=COC1: -3.1 ± 0.6, 40.8 ± 0.6
COC(=O)/C=C/SC.F → COC(=O)CC(F)SC: -10.2 ± 0.6, 41.0 ± 0.6
COC(=O)/C=C/CC(=O)O.CS → COC(=O)/C=C/CC(O)(O)SC: 1.8 ± 0.8, 41.4 ± 0.8
COC(=O)/C=C/CF.O=CO → COC(=O)C(/C=C/F)C(O)O: -2.1 ± 0.8, 42.1 ± 0.8
CC(O)C(N)=O.O=Nn1s[nH]os1 → CC(O)C(=N)ON(O)n1s[nH]os1: 37.3 ± 0.9, 43.2 ± 0.9
CCO.COC(=O)/C=C\C1CC1 → CCOC(CC(=O)OC)C1CC1: -14.7 ± 0.5, 45.7 ± 0.5
COC(=O)/C=C/CF.[SiH4] → CO/C(O)=C/C([SiH3])CF: -4.4 ± 0.6, 49.2 ± 0.6
BO.COC(=O)/C=C/CC(=O)O → CO/C(O)=C/C(BO)CC(=O)O: -11.0 ± 0.8, 50.4 ± 0.8
COC(=O)/C=C/N(C)C.[SiH4] → CO/C(O)=C\C([SiH3])N(C)C: 12.2 ± 0.7, 67.6 ± 0.7